[1,4] shift of a group, calculated (gas phase, electronic energies; closed-shell steps only)

(barrier, reaction energy; kJ/mol)
CSC(Cl)C[O-]>>COCC([S-])Cl  195 ± 2  -65 ± 2
CS(=O)(=O)C(Cl)C[O-]>>COCC(Cl)S(=O)[O-]  235 ± 3  -58 ± 2
CS/C=C(/C)N>>C[NH2+]/C(C)=C\[S-]  250 ± 9  93 ± 2
CS(=O)([O-])=CC=O>>CO/C=C\S(=O)[O-]  319 ± 2  97 ± 2